Loss of fluoromethane, calculated reaction energy and barrier (gas phase, no zero-point energy; products apart; closed-shell steps only)

reaction energy, barrier in eV
C/C(CCF)=C(\N)O → C=C(C)C(N)=O.CF: +0.06 ± 0.02, 2.75 ± 0.02
COC(C)(O)F → CC(=O)O.CF: +0.06 ± 0.02, 3.28 ± 0.02
COC(O)(CF)c1ccc(F)cc1 → CF.COC(=O)c1ccc(F)cc1: -0.09 ± 0.04, 3.80 ± 0.10
COC(C)(O)CF → CF.COC(C)=O: -0.04 ± 0.02, 3.80 ± 0.02
COC(O)CF → CF.COC=O: +0.08 ± 0.02, 3.84 ± 0.02
COC(O)(CF)C(=O)O → CF.COC(=O)C(=O)O: +0.20 ± 0.03, 4.15 ± 0.03